Calculated relative energies of isomers, kcal/mol (electronic energies, gas phase; best shapes found; from a machine-learned potential, ±0.5 kcal/mol)

CO[BH2-][NH2+]CC=O < [BH3-][NH2+]CC(=O)OC < [BH3-][NH2+]/C=C(/O)OC
0, 6, 36